Computed activation energies (gas phase, no zero-point energy; relative to separate molecules; ±0.6 kcal/mol)

Reactions of C=CC(O)C#N.NCC(=O)OP
1. C=C[C@@H](C#N)O[C@@](O)(CN)OP; barrier 40 kcal/mol
2. C=CC(C#N)OC(=O)CN.OP; barrier 45 kcal/mol


Reactions of CO[C@@H](C)[C@H](O)C=C=N
1. COC(C)/C=C/C#N.O; barrier 47 kcal/mol
2. C#CN.COC(C)C=O; barrier 49 kcal/mol
3. C=C=N.COC(C)C=O; barrier 64 kcal/mol
4. CO[C@@H](C)[C@H](O)CC#N; barrier 67 kcal/mol
5. C/C=C(\O)C=C=N.CO; barrier 73 kcal/mol
6. CO[C@H]1CC(=N)C[C@H]1O; barrier 74 kcal/mol
7. CCOC.N#C/C=C/O; barrier 77 kcal/mol


Reactions of C[C@@H]1CC(=O)S[C@@H]1S
1. CC(C=S)CC(=O)S; barrier 47 kcal/mol
2. CC(C=S)CC(O)=S; barrier 55 kcal/mol
3. CC(C=C=O)C(S)S; barrier 68 kcal/mol
4. CC(CC=O)C(=S)S; barrier 69 kcal/mol
5. C[C@@H]1C=C(O)S[C@@H]1S; barrier 77 kcal/mol
6. CCCC(=O)SC=S; barrier 81 kcal/mol